Isomers by computed energy, kJ/mol (gas phase, electronic energies; best shapes found; ±3 kJ/mol)

| isomer | energy |
|---|---|
| CC(CCN)C(N)=O | 0 |
| C/C(CCN)=C(/N)O | 93 |
| C/C(CCN)=C(/[NH3+])[O-] | 165 |

| isomer | energy |
|---|---|
| C=C1[C]OCCC1(C)C | 0 |
| CC1(C)CCOC2=C1C2 | 8 |
| CC(C)(CCO)C1=C=C1 | 90 |

| isomer | energy |
|---|---|
| C[C@H]1CC[C@](F)(S)[C@@H](C)N1 | 0 |
| CC[C@H](C)N[C@H](C)C(F)=S | 80 |
| CCNC(C)CCC(F)=S | 81 |

| isomer | energy |
|---|---|
| C=C(C)/C(C)=C(\O)CN | 0 |
| CC1=C(C)C(O)(CN)C1 | 16 |
| C=C(C)[C@]1(C)NC[C@H]1O | 53 |